Isomers by computed energy, kcal/mol (electronic energies, gas phase; best shapes found; from a machine-learned potential, ±0.5 kcal/mol)

C=CBO/C=C/C  0.0
C/C=C/OB1CC1  17.4
CC=BO/C=C/C  25.2